Computed reactions and their energies (gas phase, electronic energies; products apart; ±0.5 kcal/mol)

N[C@H:1]1[C@@H](P)[S:2]1>>[NH2+]=[CH:1]C(P)[S-:2]
broken C1–S2
energy change +14 kcal/mol

[C@@H]1([PH2:4])[C@H:2]([NH2:1])[S:3]1>>C([CH:2]=[NH:1])([SH:3])[PH2:4]
broken N1–H5, C2–S3, P4–H6; formed S3–H6, P4–H5
energy change +2 kcal/mol

N[C@@H]1[S:1][C@@H:2]1[PH2:3]>>NC([SH:1])[CH:2]=[PH:3]
broken S1–C2, P3–H4; formed S1–H4
energy change +5 kcal/mol

S1[C@@H:2]([NH2:1])[C@H:3]1[PH2:4]>>S([CH:2]=[NH:1])[CH:3]=[PH3:4]
broken N1–H5, C2–C3; formed P4–H5
energy change +38 kcal/mol

C[C:1]1([SiH3])[NH:2][C:3](=O)[O:4]1>>C[C:1]([SiH3])=[NH:2].O=[C:3]=[O:4]
broken C1–O4, N2–C3
energy change -11 kcal/mol

C[C:1]1([SiH3])[NH:2][C:3](=O)[O:4]1>>C[C:1]([SiH3])=[O:4].O=[C:3]=[NH:2]
broken C1–N2, C3–O4
energy change +8 kcal/mol

CC1([SiH3:1])N[C:2](=O)[O:3]1>>CC1(N[CH:2]=O)[SiH2:1][O:3]1
broken Si1–H4, C2–O3; formed Si1–O3, C2–H4
energy change -7 kcal/mol